Calculated reactions, lowest barriers found (electronic energies, gas phase; relative to separate molecules; products apart, ions in contact; machine-learned potential)

Reactant: CN(C)C1(S)NO1
Product: CN(C)C(=S)NO
Barrier: 84 ± 2 kJ/mol
Reaction energy: -113 ± 2 kJ/mol

Reactant: CN(C)C1(S)NO1
Product: C[NH+](C)C1([S-])NO1
Barrier: 104 ± 2 kJ/mol
Reaction energy: +29 ± 2 kJ/mol

Reactant: CN(C)C1(S)NO1
Product: CN(C)C(=S)ON
Barrier: 137 ± 2 kJ/mol
Reaction energy: -110 ± 2 kJ/mol

---

Reactant: c1cc(C2CS2)ccn1
Product: S/C=C/c1ccncc1
Barrier: 207 ± 9 kJ/mol
Reaction energy: +3 ± 3 kJ/mol

Reactant: c1cc(C2CS2)ccn1
Product: S=CCc1ccncc1
Barrier: 220 ± 3 kJ/mol
Reaction energy: +13 ± 3 kJ/mol

Reactant: c1cc(C2CS2)ccn1
Product: C=C(S)c1ccncc1
Barrier: 258 ± 9 kJ/mol
Reaction energy: +5 ± 3 kJ/mol

Reactant: c1cc(C2CS2)ccn1
Product: S=C/C=C1/C=CN=CC1
Barrier: 328 ± 3 kJ/mol
Reaction energy: +104 ± 3 kJ/mol

---

Reactant: C[C@H]1C[C@@H]1COF
Product: C[C@H]1C[C@@H]1C=O.F
Barrier: 166 ± 2 kJ/mol
Reaction energy: -316 ± 2 kJ/mol

---

Reactant: CC[C@H]1CS[C@@]1(C)O
Product: CCC(CS)C(C)=O
Barrier: 167 ± 2 kJ/mol
Reaction energy: -32 ± 2 kJ/mol

Reactant: CC[C@H]1CS[C@@]1(C)O
Product: CCCCSC(C)=O
Barrier: 340 ± 2 kJ/mol
Reaction energy: -55 ± 2 kJ/mol

---

Reactant: CP(C)C1CS1
Product: CP(C)CC=S
Barrier: 227 ± 9 kJ/mol
Reaction energy: +4 ± 2 kJ/mol

Reactant: CP(C)C1CS1
Product: CP(C)/C=C\S
Barrier: 240 ± 9 kJ/mol
Reaction energy: +8 ± 2 kJ/mol

Reactant: CP(C)C1CS1
Product: CC1CSP1C
Barrier: 294 ± 2 kJ/mol
Reaction energy: -45 ± 2 kJ/mol

---

Reactant: C/C=C/N(C)P.C=C=NCF
Product: C/C=C/[N+](C)=P.C=C[N-]CF
Barrier: 151 ± 9 kJ/mol
Reaction energy: +100 ± 9 kJ/mol

Reactant: C/C=C/N(C)P.C=C=NCF
Product: C/C=C/N(C)PC/C=N\CF
Barrier: 156 ± 9 kJ/mol
Reaction energy: -139 ± 3 kJ/mol

Reactant: C/C=C/N(C)P.C=C=NCF
Product: C=CC(C/C=N\CF)N(C)P
Barrier: 197 ± 3 kJ/mol
Reaction energy: -88 ± 3 kJ/mol